Computed reactions, easiest found (gas phase, no zero-point energy; products apart; closed-shell steps only)

product, barrier, reaction energy (kJ/mol)

**CC#C/C=C/COO**
CC#C/C=C/C=O.O	202 ± 8	-252 ± 1